Calculated reactions, lowest barriers found (gas phase, no zero-point energy; products apart; closed-shell steps only)

CO/C(=C\C=C\O)C(C)C=O
→ C[C@@H](C=O)C(=O)/C=C\[C@H](C)O: reaction energy -19.9 ± 0.5 kcal/mol; activation energy 50.4 ± 0.4 kcal/mol
→ CO/C(=C\CC=O)C(C)C=O: reaction energy -4.3 ± 0.4 kcal/mol; activation energy 62.0 ± 0.5 kcal/mol

CN1CCNCC1=O
→ CN1[CH-]C[NH2+]CC1=O: reaction energy 65.7 ± 0.6 kcal/mol; activation energy 71.5 ± 0.6 kcal/mol
→ CN1CCN2CC12O: reaction energy 40.4 ± 0.6 kcal/mol; activation energy 77.6 ± 0.6 kcal/mol
→ CN1C[CH-][NH2+]CC1=O: reaction energy 57.9 ± 0.6 kcal/mol; activation energy 84.3 ± 0.6 kcal/mol
→ C/N=C/CNCC=O: reaction energy 32.6 ± 0.6 kcal/mol; activation energy 89.0 ± 0.6 kcal/mol
→ C=NCC(=O)N(C)C: reaction energy 18.4 ± 0.6 kcal/mol; activation energy 114.2 ± 0.6 kcal/mol

CC1(Cl)CSC1(C)C
→ CC1(C)SC1(C)CCl: reaction energy 0.7 ± 0.6 kcal/mol; activation energy 41.0 ± 0.6 kcal/mol
→ CC1=CSC1(C)C.Cl: reaction energy 22.2 ± 0.6 kcal/mol; activation energy 57.3 ± 0.6 kcal/mol
→ C=C1CSC1(C)C.Cl: reaction energy 22.8 ± 0.6 kcal/mol; activation energy 57.4 ± 0.6 kcal/mol
→ C=C(C)C(C)(Cl)CS: reaction energy 6.2 ± 0.6 kcal/mol; activation energy 58.5 ± 2.1 kcal/mol